Calculated relative energies of isomers, eV (gas phase, no zero-point energy; best shapes found; machine-learned potential, ±0.02 eV)

| isomer | energy |
|---|---|
| F[C@H]1O[Si@H]2C=C[C@@H]1CC2 | 0.00 |
| CC[SiH]1C=CC=C(F)O1 | 0.19 |
| CC[Si]1=CC=CC(F)O1 | 1.26 |
| CCC1(F)C=CC=[SiH]O1 | 1.46 |
| CC[Si@]12CC=C[C@@]1(F)O2 | 1.59 |

| isomer | energy |
|---|---|
| C=COCc1ccc(F)cc1 | 0.00 |
| C=C1C=CC(F)=CC1CC=O | 0.53 |
| FC1=C[C@H]2C3=C[C@@H]1C[C@@H]2OC3 | 1.41 |
| C=COCC1=CCC(F)=C=C1 | 3.25 |

| isomer | energy |
|---|---|
| C=C/C=C\COCC(=O)O | 0.00 |
| C=CC/C=C/OCC(=O)O | 0.06 |
| O=C(O)CO[C@H]1C[C@H]2C[C@H]21 | 0.46 |
| C=CC/C=C/OC=C(O)O | 1.11 |

| isomer | energy |
|---|---|
| O=C1CCCC1Cl | 0.00 |
| C=CC(Cl)C(C)=O | 0.76 |
| C[C@H]1CC(=O)[C@@H]1Cl | 0.79 |
| C=CC(Cl)C(=C)O | 1.19 |
| C=C1O[C@H](C)[C@@H]1Cl | 1.45 |
| C=C(O)C1(Cl)CC1 | 1.45 |